Computed reactions and barriers (gas phase, no zero-point energy; reactants and products apart; closed-shell steps only)

C=NO[C:1](F)=[O:2].O[CH:3]1C=[N:4]SS1>>C=NO[C:1](F)([OH:2])[N:4]1C=[C:3](O)SS1
broken C3–H5; formed C1–N4, O2–H5
activation energy 2.47 ± 0.04 eV   ΔE 0.53 ± 0.04 eV

S=N/C(=N/Br)[N:3]1C[N:2]1[NH2:1]>>S=N/C(=N/Br)[NH:3]C[N:2]=[NH:1]
broken N1–H4, N2–N3; formed N3–H4
activation energy 0.75 ± 0.09 eV   ΔE -1.41 ± 0.09 eV

N[N:1]1[CH2:2][N:3]1/C(N=S)=[N:4]\Br>>N/[N:1]=[CH:2]/[N:3]=C(/N=S)[NH:4]Br
broken N1–N3, C2–H5; formed N4–H5
activation energy 1.05 ± 0.09 eV   ΔE -1.72 ± 0.09 eV

S=N/C([N:3]1C[N:2]1[NH2:1])=[N:4]/Br>>S=N/C(=[N:3]\C[N:2]=[NH:1])[NH:4]Br
broken N1–H5, N2–N3; formed N4–H5
activation energy 1.93 ± 0.09 eV   ΔE -1.14 ± 0.09 eV

O/[CH:1]=[CH:2]\CCl.O[BH2:3]>>O[CH2:1][CH:2](CCl)[BH:3]O
broken B3–H4; formed C1–H4, C2–B3
activation energy 0.66 ± 0.02 eV   ΔE -1.37 ± 0.02 eV

ClC/C=C\[OH:1].[BH2:2][OH:3]>>ClC/C=C\[O:1][BH2-:2][OH2+:3]
broken O1–H4; formed O1–B2, H4–O3
activation energy 0.69 ± 0.02 eV   ΔE -0.34 ± 0.02 eV

O/[CH:1]=[CH:2]\CCl.O[BH2:3]>>O[CH:1]([CH2:2]CCl)[BH:3]O
broken B3–H4; formed C1–B3, C2–H4
activation energy 0.87 ± 0.02 eV   ΔE -1.36 ± 0.02 eV

ClC/C=C\[OH:1].O[BH2:2]>>O[BH:2][O:1]/C=C\CCl.[H:3][H:4]
broken O1–H3, B2–H4; formed O1–B2, H3–H4
activation energy 1.21 ± 0.02 eV   ΔE -1.18 ± 0.02 eV

ClC/C=[CH:1]\[OH:2].O[BH2:3]>>ClCC=[CH2:1].O[BH:3][OH:2]
broken C1–O2, B3–H4; formed C1–H4, O2–B3
activation energy 1.63 ± 0.02 eV   ΔE -2.03 ± 0.02 eV

B[OH:3].O/[CH:1]=[CH:2]\CCl>>B[O:3][CH:1](O)[CH2:2]CCl
broken O3–H4; formed C1–O3, C2–H4
activation energy 1.91 ± 0.02 eV   ΔE -0.81 ± 0.02 eV

C=[C:1]=C(CC)[N:2](C)[O:3][CH3:4]>>C=[CH:1]/C(CC)=[N:2]\C.[O:3]=[CH2:4]
broken N2–O3, C4–H5; formed C1–H5
activation energy 1.33 ± 0.03 eV   ΔE -1.60 ± 0.03 eV

CC[C:2](=C=[CH2:1])[N:3](OC)[CH3:4]>>CC[C:2]#C[CH3:1].CO[N:3]=[CH2:4]
broken C2–N3, C4–H5; formed C1–H5
activation energy 2.08 ± 0.03 eV   ΔE 0.33 ± 0.03 eV

CON(C)[C:2](=C=[CH2:1])[CH2:3][CH3:4]>>CON(C)[C:2]#C[CH3:1].[CH2:3]=[CH2:4]
broken C2–C3, C4–H5; formed C1–H5
activation energy 2.59 ± 0.03 eV   ΔE 1.38 ± 0.03 eV

C[C@@H]1C[C@@:4](F)([Cl:5])[O:3][N:2]1C#[CH:1]>>CC(C[C:4](F)=[O:3])[N:2]=C=[CH:1][Cl:5]
broken N2–O3, C4–Cl5; formed C1–Cl5
activation energy 1.43 ± 0.03 eV   ΔE -2.48 ± 0.03 eV

F[C@@]1(Cl)C[C@@H:3]([CH3:4])[N:2](C#[CH:1])O1>>FC(Cl)(C[CH:3]=[CH2:4])O[N:2]=C=[CH2:1]
broken N2–C3, C4–H5; formed C1–H5
activation energy 1.88 ± 0.03 eV   ΔE -0.05 ± 0.03 eV

C[C@@H]1C[C@:4](Cl)([F:5])[O:3][N:2]1C#[CH:1]>>CC(C[C:4](Cl)=[O:3])[N:2]=C=[CH:1][F:5]
broken N2–O3, C4–F5; formed C1–F5
activation energy 2.03 ± 0.03 eV   ΔE -1.89 ± 0.03 eV

C#CN1O[C@:1](F)([Cl:2])[CH2:3][C@H]1C>>C#CN1O[C:1](F)=[CH:3]C1C.[ClH:2]
broken C1–Cl2, C3–H4; formed Cl2–H4
activation energy 2.06 ± 0.03 eV   ΔE 1.10 ± 0.03 eV

C#CN1O[C@@:1](Cl)([F:2])[CH2:3][C@H]1C>>C#CN1O[C:1](Cl)=[CH:3]C1C.[FH:2]
broken C1–F2, C3–H4; formed F2–H4
activation energy 2.64 ± 0.03 eV   ΔE 0.94 ± 0.03 eV

C[C@H:4]1[N:2](C#[CH:1])O[C@](F)(Cl)[CH2:3]1>>C/[CH:4]=[CH:3]/C(F)(Cl)O[N:2]=C=[CH2:1]
broken N2–C4, C3–H5; formed C1–H5
activation energy 2.85 ± 0.03 eV   ΔE -0.04 ± 0.03 eV

C/C=C/C(C)(C)C([CH3:1])=[O:2]>>C/C=C/C(C)(C)C(=[CH2:1])[OH:2]
broken C1–H3; formed O2–H3
activation energy 2.99 ± 0.02 eV   ΔE 0.50 ± 0.02 eV

CC(C)(C(=O)[CH3:3])/[CH:2]=[CH:1]/C>>CC1(C)C(=O)[CH2:3][CH:1](C)[CH2:2]1
broken C3–H4; formed C1–C3, C2–H4
activation energy 3.08 ± 0.09 eV   ΔE -0.77 ± 0.02 eV

C/[CH:1]=C/[C:2](C)(C)[C:3](=O)[CH3:4]>>C[CH2:1]C=[C:2](C)C.O=[C:3]=[CH2:4]
broken C2–C3, C4–H5; formed C1–H5
activation energy 3.10 ± 0.02 eV   ΔE 1.21 ± 0.02 eV

CC(C)(C(=O)[CH3:3])/[CH:2]=[CH:1]/C>>CC1(C)C(=O)[CH2:3][CH:2]1[CH2:1]C
broken C3–H4; formed C1–H4, C2–C3
activation energy 3.16 ± 0.09 eV   ΔE 0.10 ± 0.02 eV

CC(C)(/[CH:2]=[CH:1]/C)[C:3](C)=[O:4]>>CC1(C)[C@H:2]2[C@@H:1](C)[O:4][C@@:3]12C
formed C1–O4, C2–C3
activation energy 3.25 ± 0.02 eV   ΔE 1.41 ± 0.02 eV

CC(C)(C[CH2:1]C)[CH:2]=[C:3]=O>>CC1(C)C[CH:1](C)[C:3](=O)[CH2:2]1
broken C1–H4; formed C1–C3, C2–H4
activation energy 2.66 ± 0.02 eV   ΔE -1.05 ± 0.02 eV

C[CH2:1][CH2:2][C:3](C)(C)C=[C:4]=O>>C[C:3](C)=C[CH:4]=O.C[CH:1]=[CH2:2]
broken C1–H5, C2–C3; formed C4–H5
activation energy 2.73 ± 0.09 eV   ΔE 0.88 ± 0.02 eV

CC(C)(CC[CH3:1])[CH:2]=[C:3]=O>>CC1(C)CC[CH2:1][C:3](=O)[CH2:2]1
broken C1–H4; formed C1–C3, C2–H4
activation energy 2.88 ± 0.02 eV   ΔE -1.13 ± 0.02 eV

CCCC(C)([CH3:1])[CH:2]=[C:3]=O>>CCC[C@@]1(C)[CH2:1][C@H:2]1[CH:3]=O
broken C1–H4; formed C1–C2, C3–H4
activation energy 2.92 ± 0.02 eV   ΔE 0.23 ± 0.02 eV

CC(C)(C=[C:2]=[O:3])C[CH2:1]C>>CC1(C)C=[C:2]([OH:3])[CH:1](C)C1
broken C1–H4; formed C1–C2, O3–H4
activation energy 3.16 ± 0.02 eV   ΔE -0.55 ± 0.02 eV

CC[CH2:1][C:2](C)(C)[CH:3]=C=O>>CC[CH:1]=[C:2](C)C.O=C=[CH2:3]
broken C1–H4, C2–C3; formed C3–H4
activation energy 3.62 ± 0.02 eV   ΔE 0.93 ± 0.02 eV

C(=[CH2:3])[OH:4].CO/[CH:1]=[CH:2]/CCl>>CO[CH:1]([CH2:2]CCl)[CH2:3]C=[O:4]
broken O4–H5; formed C1–C3, C2–H5
activation energy 1.21 ± 0.03 eV   ΔE -1.23 ± 0.03 eV

C(=[CH2:3])[OH:4].CO/[CH:1]=[CH:2]/CCl>>CO[CH2:1][CH:2](CCl)[CH2:3]C=[O:4]
broken O4–H5; formed C1–H5, C2–C3
activation energy 1.57 ± 0.03 eV   ΔE -1.21 ± 0.03 eV

CO/[CH:1]=C/[CH2:2]Cl.O[CH:4]=[CH2:3]>>CO[C@@H:1](/C=[CH:2]/Cl)[C@H:4](O)[CH3:3]
broken C2–H5; formed C1–C4, H5–C3
activation energy 1.74 ± 0.03 eV   ΔE -0.95 ± 0.03 eV

CO/[CH:1]=C/[CH2:2]Cl.O[CH:4]=[CH2:3]>>CO[CH:1](/C=[CH:2]/Cl)[CH2:3][CH2:4]O
broken C2–H5; formed C1–C3, H5–C4
activation energy 1.89 ± 0.03 eV   ΔE -0.69 ± 0.03 eV

C=C[OH:3].CO/[CH:1]=[CH:2]/CCl>>C=C[O:3][CH:1](OC)[CH2:2]CCl
broken O3–H4; formed C1–O3, C2–H4
activation energy 1.90 ± 0.03 eV   ΔE -0.80 ± 0.03 eV

CC/[CH:1]=[CH:2]/CCl.[FH:3]>>CC[CH:1]([CH2:2]CCl)[F:3]
broken F3–H4; formed C1–F3, C2–H4
activation energy 1.89 ± 0.02 eV   ΔE -0.70 ± 0.02 eV

CC/[CH:1]=[CH:2]/CCl.[FH:3]>>CC[CH2:1][CH:2](CCl)[F:3]
broken F3–H4; formed C1–H4, C2–F3
activation energy 2.05 ± 0.02 eV   ΔE -0.59 ± 0.02 eV

COC(C=[CH2:4])=[CH2:3].FC(F)(F)/[CH:1]=[CH:2]/CCl>>COC1=C[CH2:4][C@H:2](CCl)[C@@H:1](C(F)(F)F)[CH2:3]1
formed C1–C3, C2–C4
activation energy 0.94 ± 0.04 eV   ΔE -2.03 ± 0.04 eV

CCOC[N:2]=[CH2:1].COC(=[O:3])[CH2:4]Cl>>CCOC[NH:2][CH2:1][O:3]/C(OC)=[CH:4]/Cl
broken C4–H5; formed C1–O3, N2–H5
activation energy 1.46 ± 0.04 eV   ΔE 0.48 ± 0.04 eV

CCO[CH2:2]N=[CH2:1].CO[C:3](CCl)=[O:4]>>CCO/[CH:2]=N/[CH2:1][O:4][CH:3](CCl)OC
broken C2–H5; formed C1–O4, H5–C3
activation energy 1.95 ± 0.04 eV   ΔE -0.20 ± 0.04 eV

CCO[CH2:2]N=[CH2:1].CO[C:3](CCl)=[O:4]>>CCO/[CH:2]=N\[CH2:1][O:4][CH:3](CCl)OC
broken C2–H5; formed C1–O4, H5–C3
activation energy 2.08 ± 0.04 eV   ΔE -0.05 ± 0.04 eV

C=NCO[CH2:1]C.ClCC([O:3][CH3:2])=[O:4]>>C=NCO[CH:1](C)[O:4]C(CCl)=[O:3].[CH4:2]
broken C1–H5, C2–O3; formed C1–O4, H5–C2
activation energy 3.50 ± 0.04 eV   ΔE -0.51 ± 0.04 eV

C/[C:2](O)=[CH:3]/N.C[C@@H]1[C@H](F)[BH2-][NH2+:1]1>>CC1C(F)[BH2-][NH+:1]1[CH:3](N)[CH:2](C)O
broken N1–H4; formed N1–C3, H4–C2
activation energy 1.94 ± 0.03 eV   ΔE -0.79 ± 0.03 eV

C/[C:2](O)=[CH:3]/N.C[C@@H]1[C@H](F)[BH2-][NH2+:1]1>>CC1C(F)[BH2-][NH+:1]1[C:2](C)(O)[CH2:3]N
broken N1–H4; formed N1–C2, H4–C3
activation energy 2.50 ± 0.03 eV   ΔE -0.86 ± 0.03 eV